Computed reactions and their energies (gas phase, no zero-point energy; reactants and products apart; closed-shell steps only)

N#CCC(N)[SiH3]

| product | reaction energy (kcal/mol) |
|---|---|
| C=C=N.N=C[SiH3] | 48.0 ± 0.4 |
| N.N#C/C=C\[SiH3] | 12.9 ± 0.4 |
| N.N#C/C=C/[SiH3] | 12.2 ± 0.4 |
| N#CCC[SiH2]N | -31.6 ± 0.4 |
| C=C=N.NC=[SiH2] | 65.0 ± 0.4 |
| NC1CC=N[SiH2]1 | -10.5 ± 0.4 |
| N=C1CC([SiH3])N1 | 15.0 ± 0.4 |


CC(=O)[C@@H]1C[C@H]1c1ccc(F)cc1

| product | reaction energy (kcal/mol) |
|---|---|
| C=C(/C=C(/C)O)c1ccc(F)cc1 | 1.0 ± 0.9 |


CC(C)=CCC=N

| product | reaction energy (kcal/mol) |
|---|---|
| C=C(C)[C@@H]1C[C@@H]1N | 13.2 ± 0.5 |
| C#N.C=CC(C)C | 11.8 ± 0.5 |
| CC1(C)N[C@@H]2C[C@@H]21 | 22.0 ± 0.5 |
| CC1(C)CCC=N1 | -16.7 ± 0.5 |
| CC1=CCC(N)C1 | -11.4 ± 0.5 |
| CC(C)C1CC=N1 | 9.6 ± 0.5 |


C/N=N/C(C)=C/O

| product | reaction energy (kcal/mol) |
|---|---|
| CC1=NN(C)C1O | 7.7 ± 0.5 |
| C=N/N=C(/C)CO | -1.1 ± 0.5 |
| C=NN/C(C)=C/O | 7.3 ± 0.5 |
| C/N=N/C(C)C=O | -0.9 ± 0.5 |
| C=N/N=C(\C)CO | -2.5 ± 0.5 |


C1=CC2C=C2O1.CN(C=N)CS

| product | reaction energy (kcal/mol) |
|---|---|
| CN(/C=N/[C@@H]1C[C@H]2C=C2O1)CS | -24.2 ± 0.9 |
| CN(C=N)CS[C@@H]1C[C@H]2C=C2O1 | -20.8 ± 0.8 |
| CN(CS)CNC1C=C2C=C2O1 | 0.6 ± 0.8 |


C/C=N/C(=O)CC(=O)S

| product | reaction energy (kcal/mol) |
|---|---|
| C=C(S)OC(C)N=C=O | 12.6 ± 0.6 |
| C/C=N/C(=O)CC(O)=S | 2.7 ± 0.6 |
| CC1NC(=O)C=C(S)O1 | -6.1 ± 0.6 |
| C/C=N/C(O)=C\C(=O)S | 7.9 ± 0.6 |


C=C(C)C(N)COC(F)(F)F

| product | reaction energy (kcal/mol) |
|---|---|
| CC1(C)NC1COC(F)(F)F | 8.2 ± 0.8 |
| C[C@@]1(F)CC(F)(F)OC[C@H]1N | -16.2 ± 0.8 |


C=C1C(C)C(S)=CCN1C

| product | reaction energy (kcal/mol) |
|---|---|
| CC1=[N+](C)CC=C([S-])C1C | 18.6 ± 0.7 |
| C=C1C(C)=C(S)[CH-]C[NH+]1C | 41.2 ± 0.7 |
| C=C(CC)N(C)CC=C=S | 24.6 ± 0.7 |